Calculated reactions, lowest barriers found (electronic energies, gas phase; relative to separate molecules; products apart, ions in contact; closed-shell steps only)

product, reaction energy, barrier (kcal/mol)

**COCO/C(CS(C)=O)=[S+]\C**
COCO/C(=C/[S+](C)O)SC	0.9 ± 0.8	47.5 ± 0.8
C=O.CO/C(CS(C)=O)=[S+]\C	13.0 ± 0.8	72.2 ± 0.8
C/[S+]=C(\COCO)CS(C)=O	1.4 ± 0.8	99.3 ± 0.8

---

**C1CC[SiH2]C1.FC1C=N1**
FC1CN1[SiH]1CCCC1	-48.9 ± 0.6	32.8 ± 0.6
F/C=N\C[SiH]1CCCC1	-52.6 ± 0.6	38.6 ± 0.6

---

**CC1=NC(C)/C(=C/S)O1**
C=C=NC(C)/C(O)=C/S	30.2 ± 0.6	66.6 ± 0.6
CC(=O)N1/C(=C\S)C1C	28.1 ± 0.6	71.6 ± 0.6
C=C/C(=C/S)OC(C)=N	17.4 ± 0.6	76.8 ± 0.7
CC(=O)/N=C(C)\C=C/S	5.6 ± 0.7	79.1 ± 0.8
CC1=N[C@H](C)[C@@H](C=S)O1	3.3 ± 0.6	83.5 ± 0.6

---

**CN[C@H](O)N[C@@H](N)OC**
CNC(O)/N=C\N.CO	8.5 ± 0.6	44.2 ± 0.6
CN/C=N/C(N)OC.O	4.8 ± 0.6	44.4 ± 0.6
CNC=O.COC(N)N	-1.6 ± 0.6	44.6 ± 0.6

---

**O=COC1CCCC1=O**
O=COC1=C(O)CCC1	8.4 ± 0.4	51.1 ± 0.4
O=C1C=CCC1.O=CO	8.2 ± 0.4	52.0 ± 0.4
O=C1CCCC1O.[C-]#[O+]	9.0 ± 0.4	65.3 ± 0.4
O=C=O.OC1=CCCC1	-8.9 ± 0.4	68.3 ± 0.4
O=C1CCCC1.O=C=O	-20.4 ± 0.4	77.2 ± 0.4
O=C1C[C@H]2C[C@@H]1O[C@@H]2O	8.9 ± 0.4	96.3 ± 0.4
O=COC1CCC=C1O	5.7 ± 0.4	97.6 ± 0.4

---

**C=NS/C(C)=C1/CC=NCO1**
C#N.CC(=S)C1CC=NCO1	-3.5 ± 0.8	37.9 ± 0.8
C=NS[C@]1(C)C(=O)C[C@@H]1N=C	5.8 ± 0.8	39.8 ± 0.8
CC1=C2CC(CNS1)N=CO2	-11.5 ± 0.8	51.1 ± 0.8
C=C1SNCC12CC=NCO2	-14.8 ± 0.8	67.5 ± 2.1
C=N/C=C\C(O)=C(/C)SN=C	3.7 ± 0.8	72.2 ± 0.8
C=NCCC(=O)C(=C)SN=C	3.9 ± 0.8	74.2 ± 0.8

---

**CCCP(OC)C(C)(O)C=S**
C=C(C=S)P(CCC)OC.O	16.1 ± 0.8	73.1 ± 0.8

---

**CC1(P(F)C=O)NCCN1**
C[C@]12NCCN1[C@H](O)P2F	3.9 ± 0.7	44.1 ± 0.7
CC1=P(F)(C=O)NCCN1	11.4 ± 0.7	60.1 ± 0.7
C/C(=N\CCN)P(F)C=O	7.0 ± 0.7	65.7 ± 0.7
C/C(=N/CCN)P(F)C=O	8.4 ± 0.7	65.9 ± 0.7
CC1(P=C=O)NCCN1.F	20.9 ± 0.7	74.9 ± 0.7
C=NC(C)(NC)P(F)C=O	16.9 ± 0.7	109.5 ± 0.7